Computed reactant, transition state and product (gas phase, electronic energies; ±0.5 kcal/mol)

CC1=C(O)CC(S)=C1Br → CC1=C(Br)C(S)C=C1O ([1,5] hydrogen shift)

16
reactant, positions in Å
C 2.04 -0.75 0.62
C 0.70 -0.28 0.17
C 0.06 -0.55 -0.98
O 0.55 -1.34 -1.97
C -1.29 0.11 -1.03
C -1.35 0.83 0.29
S -2.75 1.78 0.73
C -0.20 0.59 0.94
Br 0.25 1.27 2.63
H 2.51 -1.34 -0.16
H 1.96 -1.36 1.52
H 2.70 0.09 0.86
H -0.08 -1.35 -2.70
H -2.09 -0.63 -1.12
H -1.37 0.80 -1.87
H -2.26 2.18 1.91

16
transition state, 36 kcal/mol above the reactant
C 2.01 -0.86 0.61
C 0.64 -0.39 0.25
C -0.04 -0.68 -0.95
O 0.51 -1.47 -1.91
C -1.24 0.03 -1.01
C -1.33 0.82 0.26
S -2.85 1.49 0.83
C -0.16 0.49 0.97
Br 0.30 1.24 2.62
H 2.35 -1.60 -0.11
H 2.00 -1.31 1.60
H 2.71 -0.03 0.63
H -0.13 -1.61 -2.61
H -2.06 -0.07 -1.70
H -0.97 1.31 -0.88
H -2.37 2.67 1.23

16
product, 1 kcal/mol relative to the reactant
C 1.88 -1.01 0.69
C 0.68 -0.29 0.19
C -0.11 -0.68 -1.00
O 0.29 -1.77 -1.69
C -1.14 0.15 -1.21
C -1.13 1.19 -0.12
S -2.69 1.06 0.82
C 0.07 0.80 0.68
Br 0.60 1.76 2.19
H 2.18 -1.78 -0.01
H 1.67 -1.47 1.66
H 2.71 -0.32 0.83
H -0.31 -1.91 -2.43
H -1.89 0.11 -1.99
H -1.04 2.21 -0.52
H -2.39 2.00 1.73

Bond lengths, start to saddle to product (Å; atoms in order): C5-H15 1.09, 1.32, 2.17; C6-H15 2.16, 1.30, 1.09


C=C/C=C(\[O-])C#N → N#CC1([O-])C=CC1 (ring closure (ring of 4))

11
reactant, positions in Å
C -0.09 0.51 -0.53
C -0.99 -0.54 -0.44
O -1.07 -1.48 0.40
C 1.00 0.73 0.37
C 1.35 -0.02 1.45
H -0.23 1.20 -1.35
H 1.61 1.60 0.16
H 0.79 -0.90 1.72
H 2.21 0.27 2.05
C -2.03 -0.53 -1.51
N -2.86 -0.56 -2.32

11
transition state, 55 kcal/mol above the reactant
C 0.54 0.27 -0.97
C -0.26 -0.95 -0.61
O 0.15 -2.11 -0.69
C 0.99 0.86 0.15
C 0.32 0.36 1.33
H 0.65 0.61 -2.00
H 1.77 1.63 0.14
H -0.72 0.65 1.44
H 0.85 0.26 2.28
C -1.73 -0.75 -0.56
N -2.88 -0.55 -0.54

11
product, 36 kcal/mol relative to the reactant
C 0.58 0.31 -1.02
C -0.21 -0.77 -0.21
O 0.12 -2.02 -0.27
C 0.90 1.04 0.05
C 0.23 0.14 1.06
H 0.80 0.38 -2.08
H 1.45 1.97 0.16
H -0.56 0.58 1.69
H 0.91 -0.45 1.67
C -1.70 -0.52 -0.44
N -2.84 -0.38 -0.62

Changing bonds at start, saddle and product (Å; atoms numbered as listed): C2-C5 3.06, 2.41, 1.63


C=C=C(OC)OCCC → C=CC.C=CC(=O)OC (loss of propene)

21
reactant, positions in Å
C -0.24 -2.44 1.47
C -0.51 -1.47 0.63
C -0.90 -0.50 -0.17
O -1.04 -0.59 -1.51
C -0.74 -1.87 -2.05
O -1.21 0.73 0.30
C -0.48 1.81 -0.31
C 1.01 1.70 -0.07
C 1.36 1.66 1.41
H -1.02 -3.02 1.94
H 0.79 -2.70 1.72
H -0.89 -1.79 -3.13
H -1.41 -2.63 -1.64
H 0.29 -2.15 -1.84
H -0.89 2.70 0.16
H -0.71 1.84 -1.38
H 1.39 0.81 -0.57
H 1.48 2.56 -0.55
H 0.90 0.80 1.90
H 2.44 1.59 1.56
H 1.01 2.56 1.92

21
transition state, 37 kcal/mol above the reactant
C 0.28 -2.09 0.98
C -0.11 -1.09 0.21
C -1.16 -0.50 -0.47
O -1.36 -0.72 -1.80
C -0.73 -1.88 -2.34
O -1.71 0.52 0.01
C -0.46 2.00 -0.01
C 0.81 1.49 0.35
C 1.28 1.66 1.78
H -0.38 -2.90 1.25
H 1.29 -2.12 1.38
H -1.06 -1.93 -3.38
H -1.04 -2.77 -1.81
H 0.35 -1.79 -2.29
H -1.07 2.48 0.74
H -0.67 2.28 -1.03
H 0.63 0.24 0.21
H 1.57 1.63 -0.42
H 0.48 1.37 2.46
H 2.14 1.02 1.98
H 1.56 2.69 2.00

21
product, -24 kcal/mol relative to the reactant
C -0.23 -1.78 1.85
C -0.25 -1.46 0.55
C -1.50 -0.92 -0.05
O -1.59 -0.86 -1.39
C -0.52 -1.32 -2.21
O -2.43 -0.54 0.61
C -0.06 1.95 -0.68
C 1.15 1.84 -0.13
C 1.39 1.65 1.33
H -1.12 -1.65 2.45
H 0.66 -2.17 2.31
H -0.87 -1.23 -3.23
H -0.28 -2.36 -2.01
H 0.36 -0.70 -2.08
H -0.96 1.92 -0.09
H -0.18 2.09 -1.75
H 0.63 -1.58 -0.06
H 2.03 1.88 -0.77
H 0.45 1.58 1.88
H 1.97 0.75 1.52
H 1.97 2.49 1.74

Changing bonds at start, saddle and product (Å; atoms numbered as listed): O6-C7 1.44, 1.93, 3.68; C8-H17 1.09, 1.27, 3.46; C2-H17 3.20, 1.52, 1.08